CS(=O)CS with 14 partners: lowest computed barriers found (gas phase, no zero-point energy; relative to separate molecules; products apart, ions in contact; from a machine-learned potential, ±0.6 kcal/mol)

- formonitrile oxide → CS(=O)CS/C=N\O (barrier 18 kcal/mol, reaction energy -34 kcal/mol)
- silane → C[SH+]CS.[O-][SiH3] (barrier 22 kcal/mol, reaction energy -7 kcal/mol)
- 1,3-butadiene → C/C=C\CSCS(C)=O (barrier 30 kcal/mol, reaction energy -22 kcal/mol)
- hydrazine → CS(=O)C[S-].N[NH3+] (barrier 34 kcal/mol, reaction energy 15 kcal/mol)
- furan → CS(=O)CSC1C=CCO1 (barrier 34 kcal/mol, reaction energy -4 kcal/mol)
- cyclopentadiene → CS(=O)CSC1C=CCC1 (barrier 40 kcal/mol, reaction energy -19 kcal/mol)
- acetic acid → C[S+]([CH-]S)OC(C)(O)O (barrier 40 kcal/mol, reaction energy 27 kcal/mol)
- pyridine → C[S+]([CH-]S)OC1C=CC=CN1 (barrier 42 kcal/mol, reaction energy 33 kcal/mol)
- nitrone → C=NC.CS(=O)(=O)CS (barrier 43 kcal/mol, reaction energy -45 kcal/mol)
- hydrogen cyanide → C[S+]([CH-]S)OC=N (barrier 46 kcal/mol, reaction energy 13 kcal/mol)
- methyl vinyl ether → [CH2-][S+](CS)OC(C)OC (barrier 51 kcal/mol, reaction energy 7 kcal/mol)
- hydrogen sulfide → CS(=S)CS.O (barrier 52 kcal/mol, reaction energy -13 kcal/mol)
- vinyl alcohol → [CH2-][S+](CS)OC(C)O (barrier 53 kcal/mol, reaction energy 6 kcal/mol)
- 2-methoxybutadiene → C=CC(C)(OC)O[S+]([CH2-])CS (barrier 54 kcal/mol, reaction energy 13 kcal/mol)